Calculated reactions, lowest barriers found (electronic energies, gas phase; relative to the pair in contact; products in contact; machine-learned potential)

reaction, barrier, reaction energy (kcal/mol)
ClCc1ccccc1.[F-] >> FCc1ccccc1.[Cl-]  2.2 ± 0.6  -25.4 ± 0.6
ClCc1ccccc1.[F-] >> C=C1C=CC(F)C=C1.[Cl-]  12.5 ± 0.6  0.5 ± 0.7
ClCc1ccccc1.[F-] >> C=C1C=CC=CC1F.[Cl-]  13.0 ± 0.6  1.2 ± 0.7
ClCc1ccccc1.[F-] >> Fc1ccccc1.[CH2-]Cl  58.9 ± 0.6  56.4 ± 0.7
ClCc1ccccc1.[F-] >> ClCC=C1C=CC=C1.[F-]  103.0 ± 0.6  27.3 ± 0.6
CCc1ccccc1.C[O-] >> CO.C[CH-]c1ccccc1  11.2 ± 0.4  2.2 ± 0.4
Nc1ccccc1.[CH2-]C#N >> CC#N.[NH-]c1ccccc1  4.3 ± 0.7  -4.7 ± 0.7
Nc1ccccc1.[CH2-]C#N >> N#CCC1(N)C=C[CH-]C=C1  25.4 ± 0.7  15.2 ± 0.7
Nc1ccccc1.[CH2-]C#N >> N#CCC1C=C[CH-]C(N)=C1  25.7 ± 0.7  16.5 ± 0.7
Nc1ccccc1.[CH2-]C#N >> N#CCC1C=C[CH-]C=C1N  31.7 ± 0.7  21.6 ± 0.7
CC#[O+].c1ccccc1 >> CC1=[O+][C@H]2C=C[C@@H]1C=C2  15.3 ± 0.4  10.2 ± 0.4
CC#[O+].c1ccccc1 >> CC1=[O+][C@@H]2[C@@H]3C=C[C@H]1[C@@H]32  49.5 ± 0.4  17.2 ± 0.5
CC#[O+].c1ccccc1 >> C=C(O)C1C=C[CH+]C=C1  84.3 ± 0.4  17.9 ± 0.4
[OH-].c1ccccc1 >> O.[c-]1ccccc1  6.3 ± 0.3  5.4 ± 0.3
C#CCc1ccccc1.[OH-] >> C#C[CH-]c1ccccc1.O  1.9 ± 0.4  -18.0 ± 0.4
C#CCc1ccccc1.[OH-] >> C#CCc1c[c-]ccc1.O  12.8 ± 0.4  11.7 ± 0.4
C#CCc1ccccc1.[OH-] >> [CH-]=C(O)Cc1ccccc1  14.7 ± 0.4  -3.6 ± 0.5
Clc1ccccc1.[Br-] >> Brc1ccccc1.[Cl-]  42.0 ± 0.6  7.8 ± 0.6
COC(=O)c1ccccc1.C[C+](C)C >> COC(=O)C1=CC(C(C)(C)C)C=C[CH+]1  2.9 ± 0.6  -0.2 ± 0.6
COC(=O)c1ccccc1.C[C+](C)C >> COC(=O)[C+]1C=CC(C(C)(C)C)C=C1  3.9 ± 0.6  1.5 ± 0.6
FC(F)(F)Oc1ccccc1.[Cl-] >> FC(F)(Cl)Oc1ccccc1.[F-]  54.5 ± 0.9  40.0 ± 0.9
FC(F)(F)Oc1ccccc1.[Cl-] >> FC(F)(F)Cl.[O-]c1ccccc1  80.2 ± 0.8  36.2 ± 0.8
FC(F)(F)Oc1ccccc1.[Cl-] >> C#C/C(=C\C=[CH-])OC(F)(F)F.Cl  141.5 ± 0.8  138.4 ± 0.9
Fc1ccccc1.[OH3+] >> FC1=C[CH+]C=CC1.O  4.1 ± 0.6  -0.2 ± 0.6
O=C(O)Cc1ccccc1.O=[N+]=O >> O=C(O)C[C@]12C=C[C@H](C=C1)[N+](=O)O2  7.0 ± 0.9  1.6 ± 0.9
O=C(O)Cc1ccccc1.O=[N+]=O >> O=C(O)CC1=C[C@@H]2C=C[C@H]1O[N+]2=O  11.2 ± 0.9  0.7 ± 0.9
O=[N+]=O.c1ccccc1 >> O=[N+]1O[C@H]2C=C[C@@H]1C=C2  9.8 ± 0.6  0.9 ± 0.6
O=[N+]=O.c1ccccc1 >> O=[N+]1O[C@@H]2[C@@H]3C=C[C@H]1[C@@H]32  40.1 ± 0.6  5.5 ± 0.6